Loss of methylamine, calculated barrier and reaction energy (gas phase, no zero-point energy; products apart; closed-shell steps only; from a machine-learned potential, ±3 kJ/mol)

(barrier, reaction energy; kJ/mol)
CO[C@](C)(N)[C@H](F)SCF>>CC(=O)C(F)SCF.CN  294  40
CC[C@]1(C=O)CC[C@@]1(O)CN>>CCC1(C=O)CCC1=O.CN  387  62
C=C(S)C(CCC)NNC>>C=C(S)C(=N)CCC.CN  266  -49
C=C(CBr)CC(N)NC>>C=C(CBr)CC=N.CN  232  75